Computed activation energies (electronic energies, gas phase; relative to separate molecules; closed-shell steps only)

C#N.c1coc(C2CC2)c1
- C1=C[C@]2(C3CC3)N=C[C@H]1O2: barrier 30.9 ± 0.7 kcal/mol
- N#CC1(C2CC2)C=CCO1: barrier 42.2 ± 0.7 kcal/mol
- C=NC1C=COC1=C1CC1: barrier 58.2 ± 0.7 kcal/mol
- N=CC1C=C=C(C2CC2)O1: barrier 89.3 ± 0.9 kcal/mol


C=[N+](C)[O-].CCc1ccco1
- CC[C@]12CN(C)O[C@H]1C=CO2: barrier 19.2 ± 0.8 kcal/mol
- CCc1occc1CN(C)O: barrier 31.6 ± 0.8 kcal/mol
- CC/C1=C/C=C\OCN(C)O1: barrier 71.4 ± 0.8 kcal/mol


C=CCOC(=O)O
- C=CCO.O=C=O: barrier 57.7 ± 0.3 kcal/mol
- O=C(O)OC1CC1: barrier 61.6 ± 0.3 kcal/mol
- CC1COC(=O)O1: barrier 61.7 ± 0.3 kcal/mol
- C=C=C.O=C(O)O: barrier 61.8 ± 0.3 kcal/mol
- O[C@@]12OC[C@@H]1CO2: barrier 73.1 ± 0.3 kcal/mol
- O=C1OCCCO1: barrier 73.5 ± 0.3 kcal/mol


O=Cc1ccco1.c1ccncc1
- C1=C[C@H]2N=C[C@@H]1[C@@H](c1ccco1)O2: barrier 35.6 ± 0.9 kcal/mol
- O=CC1=C[C@H]2[C@H]3C=C[C@H](N=C3)[C@H]2O1: barrier 36.3 ± 0.9 kcal/mol
- O=CC1=C[C@H]2[C@@H](O1)[C@H]1C=C[C@@H]2N=C1: barrier 37.6 ± 0.9 kcal/mol
- O=C[C@]12OC=C[C@H]1[C@H]1C=C[C@@H]2C=N1: barrier 37.8 ± 0.9 kcal/mol
- O=C[C@]12OC=C[C@H]1[C@@H]1C=C[C@H]2N=C1: barrier 38.4 ± 0.9 kcal/mol
- O=C[C@]12C=C[C@H](O1)[C@@H]1C=CC=N[C@@H]12: barrier 40.0 ± 0.9 kcal/mol
- C1=C[C@H]2[C@H]3C=COC3=CO[C@H]2N=C1: barrier 50.8 ± 0.9 kcal/mol
- O=C[C@]12OC=C[C@H]1C1C=CN2C=C1: barrier 50.9 ± 1.0 kcal/mol
- O=Cc1ccc(C2C=CCN=C2)o1: barrier 55.7 ± 1.0 kcal/mol
- O=C[C@H]1C=C[C@H](c2ccncc2)O1: barrier 56.6 ± 0.9 kcal/mol
- O=Cc1cc(C2C=CCN=C2)co1: barrier 63.3 ± 1.0 kcal/mol


CP(C)c1ccco1.O=COO
- CP(C)C(=O)/C=C\C=O.O=CO: barrier 16.6 ± 0.9 kcal/mol


C=NCC1=C(C)B1
- C=C1BC12CN2C: barrier 58.5 ± 0.5 kcal/mol
- B=C(C)/C=C\N=C: barrier 61.7 ± 0.6 kcal/mol
- B1C2=C1CNCC2: barrier 62.9 ± 2.1 kcal/mol
- C=[NH+]/C=C1[BH-]=C/1C: barrier 65.1 ± 0.5 kcal/mol


CC(=O)COC(=O)O
- CC(=O)CO.O=C=O: barrier 46.0 ± 0.3 kcal/mol
- CC1(O)COC(=O)O1: barrier 49.8 ± 0.3 kcal/mol
- CC1=COC(O)(O)O1: barrier 51.4 ± 0.3 kcal/mol
- C=C1COC(O)(O)O1: barrier 59.4 ± 0.3 kcal/mol
- C/C(O)=C\OC(=O)O: barrier 68.5 ± 0.3 kcal/mol
- C=C(O)COC(=O)O: barrier 69.4 ± 0.4 kcal/mol
- CC1(O)OCC(=O)O1: barrier 84.3 ± 0.4 kcal/mol


C=C(OC)C(C)(F)F
- C=C(F)C(=C)OC.F: barrier 66.7 ± 0.6 kcal/mol
- CCC(=O)C(C)(F)F: barrier 79.2 ± 0.6 kcal/mol
- C#CC(C)(F)F.CO: barrier 81.3 ± 0.6 kcal/mol
- C=C1OCC1(C)F.F: barrier 96.0 ± 0.6 kcal/mol